Computed reactions and their energies (gas phase, no zero-point energy; reactants and products apart; closed-shell steps only; from a machine-learned potential)

# C=C(C(C)=O)[C@H](C)[C@]1(N)CS1

| product | reaction energy (kJ/mol) | kind |
|---|---|---|
| C=C(C(C)=O)[C@H](C)[C@@H](N)C=S | +21 ± 3 |  |

---

# CCB(O)CC.ClC1OCSS1

| product | reaction energy (kJ/mol) | kind |
|---|---|---|
| CC.CCB(O)C1(Cl)OCSS1 | -27 ± 4 |  |

---

# C[C@H]1CC[C@]1(C)[SiH3]

| product | reaction energy (kJ/mol) | kind |
|---|---|---|
| C=C(C)[SiH3].C=CC | +79 ± 2 | retro-[2+2] cycloaddition |
| C=CCCC(C)[SiH3] | -5 ± 2 |  |

---

# CC/C=C(\C)C(=O)O

| product | reaction energy (kJ/mol) | kind |
|---|---|---|
| CCCC1(C)OC1=O | +105 ± 1 |  |
| C/C=C\CC.O=C=O | -4 ± 1 | loss of carbon dioxide |
| C=C=CCC.O[C]O | +361 ± 1 |  |
| C/C=C\C(C)=C(O)O | +108 ± 1 | [1,5] hydrogen shift |

---

# C#CC=C(N)N.C=NN(O)CC

| product | reaction energy (kJ/mol) | kind |
|---|---|---|
| C=C=CC(=N)N.C=NN(O)CC | -18 ± 4 |  |

---

# N/C=C\N

| product | reaction energy (kJ/mol) | kind |
|---|---|---|
| N=CCN | +5 ± 1 |  |
| N=CC=N.[H][H] | +135 ± 1 | loss of hydrogen |

---

# C=C(C)C/N=C(\O)C(C)=O

| product | reaction energy (kJ/mol) | kind |
|---|---|---|
| CC(=O)C1=NCC(C)(C)O1 | -71 ± 3 |  |
| CC(=O)C1=NCC(C)CO1 | -48 ± 3 |  |
| C=C(C)C/N=C(\O)C(=C)O | +15 ± 3 | [1,3] hydrogen shift |

---

# CC12OC=C1NCO2

| product | reaction energy (kJ/mol) | kind |
|---|---|---|
| CC1=C(C=O)NCO1 | -176 ± 2 | ring opening |

---

# O=CC(=O)C1(O)CC1=O

| product | reaction energy (kJ/mol) | kind |
|---|---|---|
| C=C(O)C(=O)C(=O)C=O | -101 ± 2 |  |
| O=C1C[C@]12O[C@H](O)C2=O | +60 ± 2 |  |

---

# C[C@H](N)[C@]1(S)CCC1=O

| product | reaction energy (kJ/mol) | kind |
|---|---|---|
| C[C@H](N)[C@]12CC[C@@]1(O)S2 | +55 ± 3 |  |
| C=C(S)C(C)N.C=C=O | +105 ± 3 | retro-[2+2] cycloaddition |
| CC[C@]1([C@H](C)N)SC1=O | -5 ± 3 |  |
| CCC(=O)C(=S)C(C)N | -15 ± 3 |  |
| CC(N)C(=S)CCC=O | +2 ± 3 |  |

---

# CC(=O)/[O+]=C/c1ccccc1

| product | reaction energy (kJ/mol) | kind |
|---|---|---|
| CC1=[O+]c2ccccc2CO1 | -15 ± 2 |  |

---

# CSC(=O)NC(C)CN

| product | reaction energy (kJ/mol) | kind |
|---|---|---|
| CS/C(O)=N\C(C)CN | +71 ± 3 | [1,3] hydrogen shift |
| CC(CN)N=C=O.CS | +90 ± 3 | loss of methanethiol |
| C/C=C\N.CSC(=N)O | +141 ± 3 |  |
| C=CCN.CSC(N)=O | +101 ± 3 |  |
| C=N.CCNC(=O)SC | +105 ± 3 |  |